Calculated relative energies of isomers, kJ/mol (gas phase, electronic energies; best shapes found; ±2 kJ/mol)

CC(=O)C(Br)CCl < CC(=O)CC(Cl)Br < C/C(O)=C/C(Cl)Br < C=C(O)CC(Cl)Br
0, 8, 46, 52